Calculated relative energies of isomers, kcal/mol (gas phase, electronic energies; best shapes found; ±0.6 kcal/mol)

C=C1C(=S)[C@@H](C)[C@@H]1C < C=C1C(=S)[C@@H](C)[C@H]1C < C=CC(C)C(C)=C=S < C[C@@H]1[C@H]2CC(=S)[C@@]12C < CC#CSC/C=C/C
0.0, 1.0, 4.9, 6.9, 16.1

C=C1OCCC(C=O)=C1CF < C=CC1=COC1(CF)C(C)=O < C=C1OCCC2=COC12CF
0.0, 21.7, 33.9

CN/C(C)=C(/O)C(C)=O < C/N=C(\C)C(O)C(C)=O < C/N=C(C)/C(O)=C(/C)O
0.0, 0.5, 5.4

N#CC/N=C(/Cl)N=C=O < C=C1N=NC(Cl)=NC1=O < O=C1N=C(Cl)N2CC1=N2
0.0, 36.2, 106.5